Loss of formaldehyde, calculated reaction energy (electronic energies, gas phase; products apart, ions in contact; closed-shell steps only; ±0.6 kcal/mol)

(reaction energy; kcal/mol)
CC1=C(OCO)OC1 → C=O.CC1COC1=O: -18
C=C1CCN1CO → C=O.CC1=NCC1: 16
C=C1CSCP1CO → C=O.CC1=PCSC1: 16
COCN(C#[S+])CSC → C=O.C=[N+](C=S)CSC: 11
C=CN(CF)SCO → C/C=[N+](\[S-])CF.C=O: 21
C=C(C)N(OC)P(C)CBr → C=C(C)NP(C)CBr.C=O: -25
C=CN(CF)SCO → C=CN(S)CF.C=O: 23
CC1CCOCO1 → C=O.CC1CCO1: 39